Computed reactions, easiest found (gas phase, no zero-point energy; products apart; ±0.7 kcal/mol)

reaction, barrier, reaction energy (kcal/mol)
CCC/C(F)=C\C(C)OC>>C/C=C/C(F)CCC.C=O  50.1  12.3
CCC/C(F)=C\C(C)OC>>C/C=C/C(F)=C/CC.CO  62.0  13.7